Easiest reactions found, calculated (gas phase, electronic energies; products apart; closed-shell steps only; machine-learned potential, ±3 kJ/mol)

Start: CC(C)c1ccc(N)o1
- CC(C)C=C=CC(N)=O: activation energy 316 kJ/mol, reaction energy 57 kJ/mol
- C/C=C(C)/C=C\C(N)=O: activation energy 321 kJ/mol, reaction energy 10 kJ/mol
- CC(C)C1=CCC(=N)O1: activation energy 329 kJ/mol, reaction energy 9 kJ/mol
- C[C@H]1C[C@]12C=C[C@H](N)O2: activation energy 333 kJ/mol, reaction energy 112 kJ/mol
- CC(C)C#CCC(N)=O: activation energy 363 kJ/mol, reaction energy 50 kJ/mol
- CC(C)C(=O)CC=C=N: activation energy 366 kJ/mol, reaction energy 96 kJ/mol
- CC(C)C1C=CC(=N)O1: activation energy 394 kJ/mol, reaction energy 7 kJ/mol

Start: CSSCC1=C(C)C1
- C=C1CC1(C)SSC: activation energy 152 kJ/mol, reaction energy -53 kJ/mol
- CC1=C(C=S)C1.CS: activation energy 275 kJ/mol, reaction energy 102 kJ/mol
- C=S.CC1=C(CS)C1: activation energy 298 kJ/mol, reaction energy 138 kJ/mol

Start: CN1C=C(CO)C1(C)SC#N
- C/N=C/C(CO)=C(\C)SC#N: activation energy 114 kJ/mol, reaction energy -52 kJ/mol
- CC1=C(CO)C(N=C=S)N1C: activation energy 129 kJ/mol, reaction energy -22 kJ/mol
- C=O.CN1C=CC1(C)SC#N: activation energy 284 kJ/mol, reaction energy 98 kJ/mol